Easiest computed reactions found for CCl, by partner (electronic energies, gas phase; reactants and products apart; closed-shell steps only; machine-learned potential)

boron trifluoride: CF.FB(F)Cl, barrier 267 ± 2 kJ/mol, ΔE 94 ± 2 kJ/mol
hydrogen fluoride: CF.Cl, barrier 268 ± 1 kJ/mol, ΔE 30 ± 1 kJ/mol
formic acid: COC=O.Cl, barrier 281 ± 2 kJ/mol, ΔE 15 ± 2 kJ/mol
phenol: Cc1ccc(O)cc1.Cl, barrier 295 ± 3 kJ/mol, ΔE -33 ± 3 kJ/mol
acetic acid: COC(C)=O.Cl, barrier 291 ± 2 kJ/mol, ΔE 17 ± 2 kJ/mol
nitrone: CON(C)CCl, barrier 160 ± 2 kJ/mol, ΔE -57 ± 2 kJ/mol
1,3-butadiene: C/C=C\CCCl, barrier 221 ± 9 kJ/mol, ΔE -95 ± 2 kJ/mol
cyclopentadiene: C1=C[C@H]2C[C@H]2C1.Cl, barrier 196 ± 2 kJ/mol, ΔE 16 ± 2 kJ/mol
hydrogen cyanide: C/N=C\Cl, barrier 323 ± 1 kJ/mol, ΔE -29 ± 1 kJ/mol
ozone: OOOCCl, barrier 119 ± 8 kJ/mol, ΔE -184 ± 1 kJ/mol
1-methoxybutadiene: C/C=C\C(CCl)OC, barrier 218 ± 2 kJ/mol, ΔE -76 ± 2 kJ/mol
methylborane: CBCCl.[H][H], barrier 100 ± 1 kJ/mol, ΔE 7 ± 1 kJ/mol
phosphaethene: CPCCl, barrier 203 ± 8 kJ/mol, ΔE -120 ± 1 kJ/mol
methanethiol: CSC.Cl, barrier 261 ± 1 kJ/mol, ΔE -23 ± 1 kJ/mol
formaldehyde oxide: C=O.C[Cl+][O-], barrier 79 ± 2 kJ/mol, ΔE -33 ± 2 kJ/mol
dimethylborane: CB(C)CCl.[H][H], barrier 121 ± 1 kJ/mol, ΔE 9 ± 1 kJ/mol